Lowest calculated barriers found (electronic energies, gas phase; products apart; closed-shell steps only)

C/C=C(/CC)C(C)(N)N
* C/C=C(/CC)C(C)=N.N, barrier 57 ± 1 kcal/mol; energy change 5 ± 1 kcal/mol

* * *

CC1CC(=O)ON1C
* C=NC(C)CC(=O)O, barrier 55 ± 1 kcal/mol; energy change -28 ± 1 kcal/mol
* C=CCC(=O)ONC, barrier 73 ± 1 kcal/mol; energy change 17 ± 1 kcal/mol
* CC1C=C(O)ON1C, barrier 80 ± 1 kcal/mol; energy change 25 ± 1 kcal/mol

* * *

SCC1C=COCC=N1
* C1=C[C@@H]2CS[C@H](CO1)N2, barrier 35 ± 1 kcal/mol; energy change -15 ± 1 kcal/mol
* C1=COCCN=C1.C=S, barrier 47 ± 1 kcal/mol; energy change 19 ± 1 kcal/mol
* C1=CN=CCOC1.C=S, barrier 48 ± 1 kcal/mol; energy change 29 ± 1 kcal/mol
* C1=N[C@@H]2CS[C@@H](C2)OC1, barrier 51 ± 1 kcal/mol; energy change -18 ± 1 kcal/mol
* SCC1=N[C@@H]2CO[C@@H]2C1, barrier 64 ± 1 kcal/mol; energy change -9 ± 1 kcal/mol
* C=C1C=COCC=N1.S, barrier 70 ± 1 kcal/mol; energy change 13 ± 1 kcal/mol
* C1=N[C@@H]2CS[C@H]2COC1, barrier 76 ± 1 kcal/mol; energy change -1 ± 1 kcal/mol

* * *

CP(O)C1=C=NC(Cl)C1
* C/[P+]([O-])=C1/C=NC(Cl)C1, barrier 8 ± 2 kcal/mol; energy change -61 ± 2 kcal/mol